[3,3] sigmatropic shift, calculated barrier and reaction energy (gas phase, no zero-point energy; closed-shell steps only; from a machine-learned potential)

(barrier, reaction energy; kcal/mol)
- C#CPCC(=C)C → C=C(C)CC=C=P: 25 ± 1, -2 ± 1
- C=CPCC(=C)C → C=C(C)CCC=P: 25 ± 1, 2 ± 1
- S=C1CC2C=C1OC2 → C=C1SC12C=CCO2: 29 ± 2, -58 ± 1
- C=C=C(C=N)OC=C → N=CC#CCCC=O: 33 ± 1, -18 ± 1
- CC[C@]1(N=O)OC=C[C@@H]1N → CCC1=NOC(/C=C\N)O1: 37 ± 1, -21 ± 1
- C#CPCc1ccc(OC)cc1 → C=C1C=CC(OC)=CC1C=C=P: 40 ± 1, 27 ± 1
- C=CN(C)NC(=O)CN → C/N=C/COC(=N)CN: 45 ± 1, -8 ± 1
- COC(=S)N1CSC1C=N → CO/C1=N\CS/C=C/NS1: 49 ± 1, 34 ± 1
- C=C=C(C=N)OC=C → C=C=C=CNCC=O: 52 ± 1, -5 ± 1
- C#C[C@H](O)[C@]1(F)C/C1=C\N → NC(C=C=CO)C1=C(F)C1: 53 ± 1, 23 ± 1
- CC(=O)CPc1ccc(C#N)cc1 → C=C(C)OC1C=C(C#N)C=CC1=P: 62 ± 1, 53 ± 1
- CC1(Cl)C=CCCC1=O → C=C[C@H]1OC(=C)[C@@]1(C)Cl: 78 ± 1, 40 ± 1